Loss of ammonia: 6 computed examples (gas phase, electronic energies; closed-shell steps only; ±0.7 kcal/mol)

barrier in kcal/mol
- CC1=C(C#CS)CCC1(N)N → CC1=C(N)CC=C1C#CS.N: 57.8
- NCCCON → C=CCON.N: 69.0
- CC(N)C(=O)NCCC(=O)O → C=CC(=O)NCCC(=O)O.N: 69.3
- CC(N)C(C)(C)N(C)C → C=CC(C)(C)N(C)C.N: 75.0
- C=C=C(N)C(CN)CCN → C=C=C(N)C(C=C)CN.N: 75.2
- CCC(N)C(=O)NC → C/C=C/C(=O)NC.N: 84.2